[1,5] shift of a group: 13 computed examples (electronic energies, gas phase; closed-shell steps only; machine-learned potential)

(barrier, reaction energy; eV)
CC#C/C=C/C(Br)C=O | CC(=C=C/C=C/Br)C=O | 3.55 ± 0.03 | -0.17 ± 0.03
CCP1C=CC=NC1C | CCP1C=NC=CC1C | 2.62 ± 0.03 | 0.11 ± 0.03
BC#CS[C@@]12C[C@@H]1S2 | [BH2-]=C1[C]SC2(C=[S+]2)C1 | 1.95 ± 0.03 | 0.93 ± 0.09
C=C(/C=N\C(C)Br)PS | C/C=N/C=C(\CBr)PS | 0.94 ± 0.03 | -0.25 ± 0.03
O=CC(/C=C/[N+](=O)[O-])[N+](=O)[O-] | O=CO[N+](=O)/C=C/C=[N+]([O-])[O-] | 2.68 ± 0.04 | -0.04 ± 0.03
O=C1CN=C=C1Cl | N#C/C(Cl)=C1\CO1 | 0.55 ± 0.09 | -1.08 ± 0.09
O=C/C=C\CC=O | C=C/C=C\OC=O | 1.66 ± 0.01 | -0.13 ± 0.01
N#C/C=C\CC=O | C=CC=C=NC=O | 2.80 ± 0.02 | 1.10 ± 0.02
C=C/C=C(\NC)C(=N)F | CC/C=C\C(=N)C(=N)F | 2.79 ± 0.03 | -0.15 ± 0.03
O=CC([SiH3])/C=C/c1ccc(Cl)cc1 | O=C/C=C/C=C1/C=CC(Cl)=CC1[SiH3] | 3.06 ± 0.04 | 0.91 ± 0.04
ClC#CN(Cl)C1=C2CC21 | ClC1=C2CC=C2N(Cl)[C]1 | 0.88 ± 0.03 | -1.87 ± 0.03
O=CC(/C=C/[N+](=O)[O-])C1CC1 | O=CO/[N+]([O-])=C\C=C/C1CC1 | 2.85 ± 0.03 | 0.24 ± 0.03
C/C=C1/CC1=C=CS | C#CC1=C(C(C)S)C1 | 2.40 ± 0.02 | 0.21 ± 0.02